Computed reactant, transition state and product (gas phase, electronic energies; ±1.2 kcal/mol)

C=C(C)[C@@]1(C)O[C@H]1OC → COC1OCC(C)=C1C ([1,3] shift of a group)

21
reactant, positions in Å
C 1.155 -0.297 1.867
C 1.098 0.216 0.639
C 1.719 1.528 0.264
C 0.399 -0.510 -0.464
C 1.248 -0.926 -1.634
O -0.558 -1.507 -0.045
C -1.036 -0.311 -0.649
O -1.696 0.576 0.153
C -3.001 0.120 0.478
H 1.670 0.225 2.661
H 0.678 -1.238 2.095
H 0.966 2.199 -0.153
H 2.163 2.005 1.135
H 2.497 1.402 -0.489
H 1.712 -0.061 -2.106
H 2.037 -1.597 -1.296
H 0.642 -1.445 -2.374
H -1.499 -0.468 -1.622
H -2.951 -0.814 1.037
H -3.598 -0.028 -0.426
H -3.459 0.890 1.090

21
transition state, 46.4 kcal/mol above the reactant
C 1.309 -0.292 1.842
C 1.281 0.255 0.591
C 2.219 1.399 0.264
C 0.406 -0.181 -0.426
C 0.759 -0.109 -1.867
O -0.774 -1.586 0.956
C -0.926 -0.798 -0.092
O -1.858 0.264 0.034
C -3.162 -0.232 0.285
H 1.829 0.226 2.638
H 0.890 -1.267 2.027
H 1.718 2.187 -0.295
H 2.607 1.825 1.186
H 3.067 1.051 -0.325
H 1.510 0.651 -2.066
H 1.176 -1.068 -2.187
H -0.133 0.075 -2.466
H -1.216 -1.400 -0.983
H -3.188 -0.817 1.204
H -3.509 -0.855 -0.545
H -3.813 0.631 0.384

21
product, -23.1 kcal/mol relative to the reactant
C 0.822 -0.603 1.531
C 1.302 0.157 0.332
C 2.601 0.884 0.350
C 0.385 0.080 -0.633
C 0.359 0.697 -1.986
O -0.382 -1.240 1.117
C -0.789 -0.704 -0.122
O -1.875 0.174 0.003
C -3.054 -0.484 0.426
H 0.633 0.063 2.379
H 1.525 -1.374 1.853
H 2.772 1.427 -0.575
H 2.626 1.600 1.173
H 3.433 0.194 0.499
H 1.273 1.248 -2.197
H 0.235 -0.066 -2.757
H -0.486 1.380 -2.069
H -1.091 -1.546 -0.757
H -2.942 -0.878 1.435
H -3.306 -1.305 -0.252
H -3.852 0.253 0.407

Changing bonds at start, saddle and product (Å; atoms numbered as listed): C4-O6 1.44, 2.30, 2.32; C1-O6 2.84, 2.61, 1.42